Computed reactant, transition state and product (gas phase, no zero-point energy; ±3 kJ/mol)

C=CNC(C=C)SC → CS/C=C/CCC=N ([3,3] sigmatropic shift)

19
reactant, positions in Å
C -2.81 -0.88 -0.54
C -1.84 -0.67 0.36
N -0.92 0.38 0.32
C 0.42 0.08 0.81
C 1.20 -0.80 -0.11
C 1.62 -2.02 0.23
S 1.32 1.61 1.22
C 1.25 2.48 -0.35
H -3.54 -1.66 -0.38
H -2.91 -0.27 -1.43
H -1.76 -1.30 1.23
H -0.91 0.86 -0.56
H 0.31 -0.41 1.78
H 1.39 -0.42 -1.10
H 2.17 -2.64 -0.47
H 1.44 -2.43 1.22
H 1.68 1.89 -1.16
H 0.24 2.78 -0.60
H 1.86 3.37 -0.23

19
transition state, 135 kJ/mol above the reactant
C -1.83 -1.40 -0.37
C -1.80 -0.62 0.77
N -1.25 0.59 0.84
C 0.68 0.25 0.96
C 0.85 -0.53 -0.20
C 0.32 -1.81 -0.27
S 1.44 1.81 1.22
C 1.63 2.42 -0.46
H -2.29 -2.38 -0.35
H -1.76 -0.92 -1.34
H -1.98 -1.11 1.73
H -1.19 0.99 -0.10
H 0.61 -0.28 1.91
H 1.13 -0.03 -1.12
H 0.41 -2.37 -1.19
H 0.22 -2.40 0.62
H 2.35 1.83 -1.03
H 0.67 2.45 -0.98
H 2.01 3.43 -0.37

19
product, -52 kJ/mol relative to the reactant
C -1.57 -1.30 -0.49
C -2.26 -0.47 0.56
N -2.90 0.61 0.40
C 1.30 0.07 1.07
C 0.73 -0.37 -0.06
C -0.12 -1.60 -0.11
S 2.30 1.48 1.30
C 2.32 2.18 -0.35
H -2.12 -2.24 -0.60
H -1.61 -0.77 -1.45
H -2.20 -0.86 1.58
H -2.89 0.88 -0.59
H 1.17 -0.48 1.99
H 0.85 0.18 -0.98
H 0.29 -2.31 -0.84
H -0.10 -2.11 0.86
H 2.78 1.49 -1.05
H 1.32 2.44 -0.68
H 2.92 3.09 -0.29

Bond lengths, start to saddle to product (Å; atoms in order): N3–C4 1.45, 1.96, 4.30; C1–C6 4.64, 2.19, 1.53


NC(N)(CCO)OCO → C=O.NC(N)(O)CCO (loss of formaldehyde)

21
reactant, positions in Å
N -1.55 1.25 0.34
C -0.37 0.53 -0.06
N -0.58 0.12 -1.42
C -0.03 -0.69 0.80
C -1.08 -1.80 0.78
O -0.75 -2.84 1.69
O 0.67 1.51 0.15
C 1.87 1.32 -0.54
O 1.84 1.86 -1.83
H -1.44 1.60 1.28
H -2.36 0.65 0.30
H -0.72 0.94 -1.99
H 0.22 -0.38 -1.78
H 0.92 -1.11 0.48
H 0.10 -0.34 1.83
H -1.20 -2.18 -0.23
H -2.04 -1.42 1.11
H 0.04 -3.27 1.38
H 2.64 1.79 0.07
H 2.11 0.26 -0.67
H 1.66 2.80 -1.74

21
transition state, 192 kJ/mol above the reactant
N -1.54 1.28 0.02
C -0.34 0.52 -0.21
N -0.42 -0.00 -1.53
C -0.04 -0.60 0.79
C -1.17 -1.60 0.93
O -0.83 -2.65 1.83
O 0.72 1.52 -0.01
C 2.19 1.23 -0.59
O 2.10 2.10 -1.57
H -1.58 1.62 0.96
H -2.35 0.70 -0.17
H -0.58 0.74 -2.20
H 0.41 -0.51 -1.80
H 0.87 -1.12 0.47
H 0.18 -0.15 1.76
H -1.45 -2.00 -0.04
H -2.04 -1.12 1.37
H -0.17 -3.20 1.41
H 2.83 1.48 0.27
H 2.22 0.16 -0.82
H 0.90 2.19 -0.92

21
product, +27 kJ/mol relative to the reactant
N -1.70 1.44 0.38
C -0.47 0.78 0.01
N -0.49 0.66 -1.43
C -0.23 -0.60 0.63
C -1.28 -1.63 0.28
O -1.04 -2.86 0.95
O 0.59 1.59 0.51
C 3.02 0.57 -0.47
O 2.65 -0.18 -1.34
H -1.83 1.38 1.39
H -2.49 1.00 -0.07
H -0.64 1.57 -1.84
H 0.39 0.29 -1.76
H 0.75 -0.95 0.31
H -0.19 -0.48 1.72
H -1.32 -1.78 -0.80
H -2.26 -1.31 0.61
H -0.23 -3.24 0.60
H 3.33 1.60 -0.69
H 3.05 0.26 0.59
H 0.30 2.50 0.38

Bond lengths, start to saddle to product (Å; atoms in order): O7–C8 1.39, 1.61, 2.80; O9–H21 0.96, 1.36, 3.96; O7–H21 2.50, 1.15, 0.96


CN1N[SiH]1CC(C)(C)Cl → C=N[SiH](N)CC(C)(C)Cl

22
reactant, positions in Å
C -2.71 -1.00 1.65
N -1.72 -1.08 0.59
N -1.19 -2.56 0.48
Si -0.05 -1.33 0.89
C 1.18 -0.61 -0.32
C 1.10 0.91 -0.46
C 2.38 1.49 -1.03
C -0.11 1.34 -1.28
Cl 0.89 1.60 1.22
H -2.40 -1.52 2.57
H -3.65 -1.44 1.31
H -2.87 0.05 1.88
H -1.27 -2.79 -0.50
H 0.47 -1.45 2.26
H 1.03 -1.06 -1.30
H 2.18 -0.89 0.03
H 2.31 2.57 -1.12
H 2.56 1.06 -2.02
H 3.23 1.24 -0.39
H -0.18 2.42 -1.30
H -1.02 0.92 -0.87
H 0.01 0.97 -2.30

22
transition state, 180 kJ/mol above the reactant
C -2.71 -0.99 1.69
N -1.90 -0.22 0.87
N -1.17 -2.59 0.27
Si -0.39 -1.13 0.85
C 0.90 -0.56 -0.38
C 1.11 0.95 -0.49
C 2.43 1.28 -1.15
C -0.05 1.63 -1.22
Cl 1.17 1.64 1.20
H -2.35 -1.13 2.72
H -2.49 -2.08 1.26
H -3.77 -0.76 1.66
H -0.59 -3.43 0.15
H 0.18 -1.26 2.20
H 0.66 -0.95 -1.37
H 1.84 -1.02 -0.07
H 2.58 2.36 -1.22
H 2.44 0.86 -2.16
H 3.26 0.85 -0.59
H 0.11 2.71 -1.25
H -0.99 1.42 -0.73
H -0.08 1.25 -2.24

22
product, -215 kJ/mol relative to the reactant
C -2.51 0.00 1.72
N -2.01 -0.50 0.67
N -0.74 -3.02 0.14
Si -0.53 -1.44 0.74
C 0.77 -0.64 -0.34
C 0.96 0.87 -0.34
C 2.31 1.26 -0.91
C -0.16 1.59 -1.07
Cl 0.93 1.44 1.39
H -2.07 -0.10 2.71
H -1.15 -3.73 0.73
H -3.44 0.58 1.66
H -1.01 -3.18 -0.82
H -0.11 -1.59 2.14
H 0.59 -0.96 -1.38
H 1.71 -1.12 -0.05
H 2.44 2.34 -0.88
H 2.37 0.93 -1.94
H 3.11 0.80 -0.34
H -0.02 2.67 -1.02
H -1.14 1.33 -0.67
H -0.14 1.29 -2.13

Changing bonds at start, saddle and product (Å; atoms numbered as listed): C1–H11 1.09, 1.20, 4.10; N2–N3 1.57, 2.56, 2.87; N3–H11 2.83, 1.72, 1.01